Calculated barriers (gas phase, no zero-point energy; from a machine-learned potential)

NC1NN2ON12
→ NC1NN=[N+]1[O-]: Ea = 64 ± 9 kJ/mol
→ NC1[N-]ON=[NH+]1: Ea = 87 ± 9 kJ/mol
→ NC1N=[N+]([O-])N1: Ea = 159 ± 10 kJ/mol
→ N1=NO1.N=CN: Ea = 197 ± 9 kJ/mol

C=C=C=C(/N=C/O)C(C)OC
→ CO[C@H](C)C1=N[C@@H](O)CC#C1: Ea = 188 ± 3 kJ/mol